[1,4] shift of a group, calculated barrier (gas phase, no zero-point energy; closed-shell steps only)

(barrier; kJ/mol)
C/[O+]=C\C(=O)O>>C[OH+]C(=O)C=O  176 ± 1
C=C1CCOC=C1SS>>[S-]C1=C(CS)CC[O+]=C1  210 ± 9
O=[S+]CN([O-])CO>>O=NCSOCO  221 ± 9
C1=NSCCN1>>[NH-]/C=N\[S+]1CC1  275 ± 9
O=COC1CC1>>C1=[O+][CH-]CCO1  347 ± 1